Isomers by computed energy, kcal/mol (gas phase, no zero-point energy; best shapes found)

| isomer | energy |
|---|---|
| C=NBC | 0.0 |
| CN1BC1 | 26.2 ± 0.3 |
| BCN=C | 41.6 ± 0.3 |
| C[N+]1=C[BH2-]1 | 42.0 ± 0.3 |

| isomer | energy |
|---|---|
| CCC(=N)CC=N | 0.0 |
| CCC1=NNC1C | 26.6 ± 0.5 |
| C=C[C-](CC)[NH+]=N | 38.0 ± 0.5 |
| CCC1C[C]NN1 | 43.8 ± 0.5 |
| CC[C@@]12C[C@@H]1NN2 | 51.1 ± 0.5 |

| isomer | energy |
|---|---|
| C[C@@H]1C[C@]2(C)CN[C@H]1C2 | 0.0 |
| CC1=CN[C@@H](C)[C@H](C)C1 | 0.7 ± 0.6 |
| CC1=C[NH2+]C(C)[C-](C)C1 | 76.7 ± 0.7 |

| isomer | energy |
|---|---|
| C=C(C)[C-](C)/[NH+]=C(/C)C#N | 0.0 |
| CC1=C=NCC(C)=C(C)N1 | 8.9 ± 0.7 |
| CC1=C=N[C@@H]2[C@@H](C)[C@]2(C)N1 | 27.4 ± 0.7 |